Loss of ethane, calculated reaction energy (gas phase, no zero-point energy; products apart; closed-shell steps only; machine-learned potential, ±2 kJ/mol)

(reaction energy; kJ/mol)
- CCC/C=C(\N)[SiH3] → C=CC(=N)[SiH3].CC: 92
- CCC(O)OCF → CC.O=COCF: 23
- CCC/C(=C\O)C(C)CC → C=C(C=O)C(C)CC.CC: 42
- CCC(=N)NC(CC)OC → CC.CCC(=N)/N=C/OC: 65
- BNC(/C=C/C)CC → BN=C/C=C/C.CC: 167
- C=C[C@]1(CC)C[C@H](N)NNS1 → C=C=C1CC(N)NNS1.CC: 136
- CCC(=N)NC(CC)OC → CC.CCC(N=C=N)OC: 99
- CCC(O)C(=O)Cl → CC.O=CC(=O)Cl: 97
- C=C(CCCN)C(O)CC → C=C(C=O)CCCN.CC: 46
- CCC(=O)NCC#N → CC.N#CCN=C=O: 87
- C/C=C(\NCCC)C(C)O → C=N/C(=C\C)C(C)O.CC: 85
- CC[SiH](C[SiH3])NC → C/N=[SiH]\C[SiH3].CC: 206